Computed reactions, easiest found (gas phase, no zero-point energy; products apart, ions in contact; closed-shell steps only)

Start: NNCC#CS
* NNCC=C=S, barrier 46.3 ± 0.4 kcal/mol, energy change -13.1 ± 0.4 kcal/mol
* N.N=CC#CS, barrier 59.9 ± 0.4 kcal/mol, energy change -12.6 ± 0.4 kcal/mol
* N[N-]CC=C=[SH+], barrier 70.3 ± 2.1 kcal/mol, energy change 37.6 ± 2.0 kcal/mol


Start: CC/C=N/NN
* CC/[C-]=N/[NH2+]N, barrier 57.3 ± 0.4 kcal/mol, energy change 51.6 ± 0.4 kcal/mol
* C/C=C/NNN, barrier 69.0 ± 0.5 kcal/mol, energy change 9.5 ± 0.4 kcal/mol


Start: CPC1CCON1CN
* CPC(CC=O)NCN, barrier 52.4 ± 2.1 kcal/mol, energy change -28.9 ± 0.7 kcal/mol
* CPC(CCO)/N=C/N, barrier 58.3 ± 0.6 kcal/mol, energy change -36.5 ± 0.6 kcal/mol


Start: CC1(CO)COC1=S
* C=C(C)CO.O=C=S, barrier 41.3 ± 0.6 kcal/mol, energy change -14.6 ± 0.6 kcal/mol
* C[C@@]12CO[C@]1(S)OC2, barrier 54.3 ± 0.6 kcal/mol, energy change 21.7 ± 0.6 kcal/mol
* C=O.CC(=C=S)CO, barrier 65.3 ± 0.6 kcal/mol, energy change 32.3 ± 0.6 kcal/mol
* C=C(C)COC(O)=S, barrier 65.7 ± 0.6 kcal/mol, energy change -10.0 ± 0.6 kcal/mol
* CC1(O)COC(=S)C1, barrier 94.7 ± 0.6 kcal/mol, energy change -16.6 ± 0.6 kcal/mol
* C=O.CC1COC1=S, barrier 95.2 ± 0.6 kcal/mol, energy change 23.0 ± 0.6 kcal/mol


Start: CC1COC=N/C1=C\CO
* C=CC.O=CN=C=CCO, barrier 69.3 ± 0.7 kcal/mol, energy change 43.4 ± 0.7 kcal/mol
* C=CC1=N[C@H](O)OC[C@@H]1C, barrier 74.2 ± 0.7 kcal/mol, energy change 2.2 ± 0.7 kcal/mol
* CC1COCN=C1/C=C/O, barrier 75.8 ± 0.7 kcal/mol, energy change 6.2 ± 0.7 kcal/mol
* C=C=C1N=COCC1C.O, barrier 78.9 ± 0.7 kcal/mol, energy change 26.3 ± 0.7 kcal/mol
* OCC[C@]12C[C@H]1COC=N2, barrier 81.6 ± 2.1 kcal/mol, energy change 9.4 ± 0.7 kcal/mol
* C=N/C(=C\CO)C(C)C=O, barrier 86.7 ± 0.8 kcal/mol, energy change 19.3 ± 0.7 kcal/mol
* C[C@H]1COCN=C1[C@H]1CO1, barrier 96.1 ± 2.2 kcal/mol, energy change 23.5 ± 0.7 kcal/mol


Start: C=NOC1(C)C=C=C(F)N=C1
* C=[N+]=O.CC1=C[N-]C(F)=C=C1, barrier 22.2 ± 2.2 kcal/mol, energy change -0.6 ± 2.1 kcal/mol
* C=[N+]1O[C@]2(C)C=C=C(F)[N-][C@H]12, barrier 26.7 ± 0.8 kcal/mol, energy change 25.4 ± 0.8 kcal/mol
* C#N.C=NO/C(C)=C\C#CF, barrier 38.3 ± 0.8 kcal/mol, energy change 10.2 ± 0.8 kcal/mol
* C=NO[C@]1(C)C=C2C(F)=N[C@H]21, barrier 45.7 ± 0.8 kcal/mol, energy change 16.8 ± 0.8 kcal/mol
* C=NOC1(C)C#CC(F)=NC1, barrier 47.2 ± 0.8 kcal/mol, energy change 4.7 ± 0.8 kcal/mol


Start: CCO[C@](O)([SiH3])[C@H](F)CC
* CCC(F)C(=O)[SiH3].CCO, barrier 45.8 ± 0.7 kcal/mol, energy change 11.2 ± 0.7 kcal/mol


Start: C#CC#CN(C)C(C)CC
* C#CC=C=NC.C=CCC, barrier 51.1 ± 0.7 kcal/mol, energy change 13.0 ± 0.7 kcal/mol


Start: C=C(/N=N/S)/C(Cl)=C\N
* C=C(NN=S)/C(Cl)=C\N, barrier 30.1 ± 0.7 kcal/mol, energy change 0.6 ± 0.6 kcal/mol
* CC(/N=N/S)=C(/Cl)C=N, barrier 30.7 ± 0.6 kcal/mol, energy change -2.5 ± 0.7 kcal/mol
* NC1CC(/N=N/S)=C1Cl, barrier 50.2 ± 0.6 kcal/mol, energy change 7.7 ± 0.6 kcal/mol
* C=C1N=[N+]([S-])C1(Cl)CN, barrier 64.4 ± 0.7 kcal/mol, energy change 8.1 ± 1.0 kcal/mol


Start: C#CS[C@]1(O)O[C@H]1C
* C#CSC(=O)C(C)O, barrier 31.3 ± 0.6 kcal/mol, energy change -24.6 ± 0.6 kcal/mol
* C=C=S.CC1OC1=O, barrier 32.9 ± 0.6 kcal/mol, energy change -5.3 ± 0.6 kcal/mol
* C#CSC(=O)OCC, barrier 64.2 ± 0.6 kcal/mol, energy change -29.6 ± 0.6 kcal/mol


Start: CCCC1=C(O)CO1
* C=C(O)C(=O)CCC, barrier 28.1 ± 0.3 kcal/mol, energy change -38.4 ± 0.3 kcal/mol
* CCCC1OCC1=O, barrier 59.9 ± 0.3 kcal/mol, energy change -18.0 ± 0.3 kcal/mol
* CCC[C@]12OC[C@H]1O2, barrier 60.4 ± 0.3 kcal/mol, energy change 6.2 ± 0.3 kcal/mol
* CC/C=C1\OCC1=O.[H][H], barrier 61.5 ± 0.3 kcal/mol, energy change 13.7 ± 0.3 kcal/mol
* C=C1OCC1=O.CC, barrier 73.6 ± 0.3 kcal/mol, energy change 2.6 ± 0.3 kcal/mol
* CCC=C=C(O)CO, barrier 75.8 ± 0.3 kcal/mol, energy change -2.7 ± 0.3 kcal/mol


Start: CCC(C)(C)SC(C)C
* C=CC.CCC(C)(C)S, barrier 72.5 ± 0.7 kcal/mol, energy change 22.4 ± 0.6 kcal/mol
* CCC(C)CSC(C)C, barrier 91.8 ± 0.6 kcal/mol, energy change 0.8 ± 0.6 kcal/mol
* CC(C)SCC(C)(C)C, barrier 92.1 ± 0.6 kcal/mol, energy change -1.5 ± 0.6 kcal/mol
* C.CC=C(C)C.CC=S, barrier 97.2 ± 0.6 kcal/mol, energy change 39.9 ± 0.7 kcal/mol